Retro-[2+2] cycloaddition, calculated (gas phase, electronic energies; products apart; closed-shell steps only)

barrier, reaction energy in kcal/mol
C=CN(S)[C@@H]1CO[C@]1(C)NC>>C=CN(S)/C=C(/C)NC.C=O  32.7 ± 0.8  14.5 ± 0.8
SCC1C=NO1>>C#N.O=CCS  38.1 ± 2.0  -36.3 ± 0.4
C[C@@H]1PO[C@H]1C=O>>C/C=C/C=O.O=P  43.4 ± 0.5  14.0 ± 0.5
CC(=S)/N=C1\CCO1>>C=C.CC(=S)N=C=O  47.3 ± 0.6  -0.2 ± 0.6
COC1(SC)CCO1>>C=C.COC(=O)SC  54.5 ± 0.6  -11.9 ± 0.6
BO[C@@H](N)[C@@]1(Cl)CCO1>>BOC(N)C(=O)Cl.C=C  61.0 ± 0.6  5.7 ± 0.6
C=CN1CC(O)(N=N)C1=C>>C=C(O)N=N.C=C=NC=C  61.4 ± 0.8  19.2 ± 0.7
NC(=C=O)CC1CCO1>>C=CCC(N)=C=O.C=O  64.7 ± 0.6  12.6 ± 0.6
C/C=C1\COC1(O)F>>C=O.CC=C=C(O)F  70.1 ± 2.1  41.0 ± 0.6
C=C(C)C[C@@H]1CC[C@@H]1C>>C=C.C=C(C)C/C=C\C  70.4 ± 2.0  22.7 ± 0.4